Addition, calculated (electronic energies, gas phase; relative to separate molecules; machine-learned potential)

(barrier, reaction energy; kJ/mol)
COc1ccc(C2=CC2)cc1.O=CO | COc1ccc(C2(OC=O)CC2)cc1 | 96 ± 2 | -145 ± 2
COSC#CCl.N=C1C=NCO1 | COS/C(=C\Cl)C1N=COC1=N | 152 ± 4 | -201 ± 4
C#CC(=S)C=S.CSC(=O)CCl | C#CC(C=S)SO/C(=C/Cl)SC | 178 ± 4 | +81 ± 4
C1=C(C2CCC2)C1.c1ccoc1 | C1=C[C@H]([C@H]2CC2=C2CCC2)CO1 | 180 ± 9 | -83 ± 2
Nc1ccc(C2=CC2)cc1.S | Nc1ccc([C@H]2C[C@@H]2S)cc1 | 203 ± 3 | -169 ± 3
C1=CC1.O=P(O)(O)O | OP(O)(O)(O)C1C=C1 | 225 ± 2 | +95 ± 2